Loss of formaldehyde: 6 computed examples (gas phase, no zero-point energy; products apart, ions in contact; closed-shell steps only)

(reaction energy; kJ/mol)
C=CN(C=C=CC)CO → C=C/N=C/C=C/C.C=O: -5 ± 3
COCN(CN)[N+]#N → C=O.C[NH2+]CN=[N+]=[N-]: -53 ± 3
CBC(C)(C)CO → C=O.CBC(C)C: 84 ± 2
COC(=O)C(O)C(C)=O → C=O.CC(=O)C(O)[C]O: 329 ± 2
C[C@H](CO)O[C@@H]1OCC[C@H]1C → C=O.CCO[C@@H]1OCC[C@H]1C: 99 ± 2
CC(=O)C(O)C=O → C=O.CC(=O)C=O: 109 ± 1